Calculated reactions (electronic energies, gas phase; closed-shell steps only)

OC[C@@H:2]1[CH2:1][C@H:3]1/C=[CH:4]/c1ccncc1>>OC/[CH:2]=[CH:1]/[CH:3]=C\[CH2:4]c1ccncc1
broken C1-H5, C2-C3; formed C4-H5
barrier 57.4 ± 2.2 kcal/mol

C(=C\[CH2:2][F:3])/[C@@H:1]1C[C@@H]1c1ccncc1>>C(/C=[C:1]1\CC1c1ccncc1)=[CH2:2].[FH:3]
broken C1-H4, C2-F3; formed F3-H4
barrier 80.1 ± 0.9 kcal/mol

OCC/[CH:4]=C/[C@@H:3]1[CH2:1][C@H:2]1OC(F)(F)F>>OCC[CH2:4]/C=[CH:3]\[C:2](OC(F)(F)F)=[CH2:1]
broken C1-C3, C2-H5; formed C4-H5
barrier 64.5 ± 0.9 kcal/mol

COC(=O)[C@H:1]1C[C@H:2]1/C=C/N(C)C>>CO/C([O-])=[CH:1]\C/[CH:2]=C\C=[N+](C)C
broken C1-C2
barrier 45.1 ± 2.4 kcal/mol

CC/C=C/[C@@H:3]1[CH2:1][C@H:2]1C(C)(C)C>>CC/C=C/[CH:3]=[CH:1]/[CH2:2]C(C)(C)C
broken C1-H4, C2-C3; formed C2-H4
barrier 67.8 ± 2.0 kcal/mol

Cc1ccc([C@H]2[CH2:1][C@@H:2]2/C=C\[C@H:3]2CO2)cc1>>Cc1ccc(C([CH3:1])/[CH:2]=C/C=[C:3]2\CO2)cc1
broken C1-C2, C3-H4; formed C1-H4
barrier 69.7 ± 0.6 kcal/mol

CS(=O)([C@@H:1]1C[C@@H:2]1/C=[CH:3]/CC(=O)O)=[O:4]>>CS1(=O)=[CH:1]C[CH:2]=C[CH:3](CC(=O)O)[O:4]1
broken C1-C2; formed C3-O4
barrier 57.2 ± 1.0 kcal/mol

O=C(O)C/[CH:2]=[CH:1]/[C@H]1C[C@H]1S(=O)([CH3:3])=[O:4]>>O=C(O)C[CH2:2][CH:1]1C2CC2S(=O)(=[CH2:3])[O:4]1
broken C3-H5; formed C1-O4, C2-H5
barrier 69.0 ± 1.0 kcal/mol

Cl/[CH:4]=C/[CH:3]1[CH2:1][CH2:2]1>>Cl[CH2:4]/C=[CH:3]\[CH:1]=[CH2:2]
broken C1-H5, C2-C3; formed C4-H5
barrier 58.2 ± 2.0 kcal/mol

Cl/C=C/[CH:1]1[CH2:2][CH2:3]1>>Cl/C=C/[CH2:1][CH:3]=[CH2:2]
broken C1-C2, C3-H4; formed C1-H4
barrier 61.4 ± 2.0 kcal/mol

Cl/C=C/[CH:1]1[CH2:2][CH2:3]1>>Cl/C=C/[C:1]([CH3:2])=[CH2:3]
broken C1-H4, C2-C3; formed C2-H4
barrier 71.2 ± 2.1 kcal/mol

Cl/[CH:1]=[CH:2]/[CH:3]1C[CH2:4]1>>Cl[C@H:1]1[C@@H:2]2[C@H:3]1C[CH2:4]2
broken C3-C4; formed C1-C3, C2-C4
barrier 73.5 ± 2.1 kcal/mol

C1CC1/[CH:3]=[CH:2]/[Cl:1]>>C1CC1[C:3]#[CH:2].[ClH:1]
broken Cl1-C2, C3-H4; formed Cl1-H4
barrier 74.8 ± 0.4 kcal/mol

CC/[CH:3]=C/[C@H:2]1C[C@H:1]1[SH:4]>>CC[CH2:3]/C=[CH:2]\C[CH:1]=[S:4]
broken C1-C2, S4-H5; formed C3-H5
barrier 23.5 ± 0.6 kcal/mol

CC/[CH:2]=[CH:1]/[C@H]1C[C@H]1[SH:3]>>CC[C@@H:2]1[CH2:1][C@H]2C[C@H]2[S:3]1
broken S3-H4; formed C1-H4, C2-S3
barrier 60.0 ± 0.6 kcal/mol

CC/C=C/[C@H]1[CH2:1][C@H:2]1[SH:3]>>CC/C=C/C([CH3:1])[CH:2]=[S:3]
broken C1-C2, S3-H4; formed C1-H4
barrier 61.0 ± 0.6 kcal/mol

CC/[CH:2]=[CH:1]/[C@H]1C[C@H]1[SH:3]>>CC[CH2:2][C@H:1]1[C@H]2C[C@H]2[S:3]1
broken S3-H4; formed C1-S3, C2-H4
barrier 65.2 ± 0.6 kcal/mol

C([C@H:2]1C[C@H:1]1[NH2:4])=[CH2:3]>>C(=[CH:2]/C[CH:1]=[NH:4])/[CH3:3]
broken C1-C2, N4-H5; formed C3-H5
barrier 30.9 ± 0.4 kcal/mol

C([C@H:2]1C[C@H:1]1[NH2:4])=[CH2:3]>>C(=[CH:2]\C[CH:1]=[NH:4])/[CH3:3]
broken C1-C2, N4-H5; formed C3-H5
barrier 44.1 ± 0.4 kcal/mol

C=C[C@H]1[CH2:1][C@H:2]1[NH2:3]>>C=CC([CH3:1])[CH:2]=[NH:3]
broken C1-C2, N3-H4; formed C1-H4
barrier 63.0 ± 0.5 kcal/mol

C=C[C@@H]1[C@H]([NH2:2])[CH2:1]1>>C=C[C@@H]1[C@H]([NH3+:2])[CH-:1]1
broken C1-H3; formed N2-H3
barrier 72.7 ± 0.4 kcal/mol

C1[C@@H]([NH2:3])[C@H]1[CH:1]=[CH2:2]>>C1[C@@H]2[C@H]1[C@H:1]([CH3:2])[NH:3]2
broken N3-H4; formed C1-N3, C2-H4
barrier 84.9 ± 0.4 kcal/mol